Partners for N#CCC=C=O: lowest computed barriers found (gas phase, electronic energies; relative to separate molecules; machine-learned potential, ±0.03 eV)

| partner | products | barrier (eV) | reaction energy (eV) |
|---|---|---|---|
| hydroxyborane | N#CCC(BO)C=O | 0.69 | -1.59 |
| methylenetrimethylphosphorane | CP(C)(C)(C)C(C#N)C=C=O | 0.64 | -0.23 |
| methyl vinyl ether | CO[C@H]1CC(=O)[C@@H]1CC#N | 0.77 | -1.20 |
| cyclopentadiene | N#CCCC(=O)C1C=CC=C1 | 1.26 | -1.40 |
| 1-methoxybutadiene | COC1C=CCC(CC=C=O)=N1 | 1.10 | -1.03 |
| dimethylborane | CB(C)O/C=C\CC#N | 0.34 | -2.57 |
| phenol | N#CC/C=C(/O)C1C=CC=CC1=O | 1.27 | -0.02 |
| isoprene | C=C[C@]1(C)CC(=O)[C@@H]1CC#N | 0.65 | -1.14 |
| silane | N#CCC([SiH3])C=O | 1.15 | -1.39 |
| hydrogen bromide | N#CCCC(=O)Br | 0.68 | -1.37 |
| pyridine | N#CC[C@H]1C(=O)[C@H]2C=C[C@@H]1N=C2 | 1.59 | -0.58 |
| hydrogen chloride | N#CCCC(=O)Cl | 0.89 | -1.32 |
| methanol | CO/C(O)=C/CC#N | 1.12 | -0.87 |